Loss of ethane, calculated barrier and reaction energy (gas phase, no zero-point energy; products apart; closed-shell steps only; from a machine-learned potential)

(barrier, reaction energy; kJ/mol)
CCOCC1=CBOC=C1 | CC.O=CC1=CBOC=C1 | 364 ± 3 | +11 ± 3
C=CN(CC)C(CC)NCC | C=CN(/C=N\CC)CC.CC | 355 ± 9 | +50 ± 3
C=CN(CC)C(CC)NCC | C=CN(/C=N/CC)CC.CC | 396 ± 3 | +22 ± 3
CC[Si@@](C)(CN)[C@@H](C)Cl | C/C(Cl)=[Si](\C)CN.CC | 384 ± 3 | +214 ± 3
CCC(C)(S)C1CC1 | CC.CC(=S)C1CC1 | 333 ± 2 | +60 ± 2
CCC(F)(NO)C1CC1 | CC.O/N=C(/F)C1CC1 | 454 ± 3 | +62 ± 3
CC#CC(C)(F)CC | C=C(F)C#CC.CC | 503 ± 2 | +108 ± 2
CC[C@@H](N)[C@H](C)C(C)C | C/C(=C\N)C(C)C.CC | 452 ± 3 | +64 ± 3
CC[C@@H](N)[C@H](C)C(C)C | CC.CC(C)C(C)C=N | 421 ± 3 | +60 ± 3